Calculated reactions, lowest barriers found (gas phase, no zero-point energy; products apart; machine-learned potential, ±0.6 kcal/mol)

C=C(N[SiH3])[SiH2]/C(C)=C/P

| product | reaction energy (kcal/mol) | barrier (kcal/mol) |
|---|---|---|
| C/C(=C\[PH-])[SiH2]/C(C)=[NH+]/[SiH3] | +29.6 | 41.7 |
| C=C1N[SiH2]C(C)(CP)[SiH2]1 | -20.9 | 53.7 |
| C=C=N[SiH3].CC(=[SiH2])CP | +53.2 | 64.2 |
| C/C(=N/[SiH3])[SiH2]/C(C)=C/P | +5.5 | 68.7 |